Easiest reactions found, calculated (gas phase, electronic energies; closed-shell steps only; from a machine-learned potential, ±1.3 kcal/mol)

O=C(Cc1ccc(C(F)(F)F)cc1)C(=O)CC1CC1

| product | barrier (kcal/mol) | reaction energy (kcal/mol) | kind |
|---|---|---|---|
| C=CCCC(=O)C(=O)Cc1ccc(C(F)(F)F)cc1 | 70 | -5 |  |